Addition, calculated (gas phase, electronic energies; relative to separate molecules; closed-shell steps only; machine-learned potential)

(barrier, reaction energy; kcal/mol)
C/C(=C\F)CS.C=CC1=CCN1>>C=C(CS)[C@@H](F)[C@H](C)C1=CCN1  38.9 ± 0.9  -21.4 ± 0.8
CC(C)=NS.N=C=C1COC1>>CC(C)(N=S)C(=N)C1COC1  27.9 ± 0.8  -15.3 ± 2.1
FC1=COCS1.O/C=N/CO>>O/C=N/CO[C@@H]1OCS[C@H]1F  46.8 ± 0.8  -28.9 ± 0.8
CC1N=NCN1.FC1N=CCN1>>C[C@@H]1NCNN1[C@@H]1CNC(F)=N1  47.0 ± 0.8  -16.3 ± 0.8
Cl/C=C\Cl.O=C1CNNS1>>OC1(/C(Cl)=C/Cl)CNNS1  69.0 ± 0.7  -6.2 ± 0.7
BCN/C=C/O.CC1=C(F)P1O>>BCNCC(O)OP1C(C)=C1F  43.8 ± 0.8  -20.9 ± 0.8
C#CCSC#N.N#CN1CSC1>>N#CSC=C=CC(=N)N1CSC1  28.3 ± 0.9  -25.5 ± 0.8
C#CC(C)(C)C.COC([SiH3])=S>>C=C([SiH2]C(=S)OC)C(C)(C)C  51.4 ± 0.8  -42.8 ± 0.8
BrCC1=CCC1.C=C(C)SCC>>CCS[C@@H](C)C[C@@H]1CC/C1=C\Br  38.5 ± 0.8  -23.2 ± 0.8
CC(C)=NS.N=C=C1COC1>>C=C(C)N(S)C(N)=C1COC1  29.9 ± 0.8  -19.3 ± 0.8
NOC#CO.O=C(O)CF>>NOC(=C=O)C(O)(O)CF  9.0 ± 0.7  -40.9 ± 0.7
C1OC2NN=C12.CC(O)(Cl)CS>>C[C@@](O)(Cl)CS[C@@]12CO[C@@H]1NN2  23.3 ± 0.9  -46.0 ± 0.8
CC(=N)CCO.NC/C=N\F>>CC(=N)CCOC(CN)NF  50.1 ± 0.8  -5.3 ± 0.8